Easiest calculated reactions found for CC(=O)S(C)=O, by partner (gas phase, no zero-point energy; reactants and products apart; closed-shell steps only; ±3 kJ/mol)

| partner | products | barrier (kJ/mol) | reaction energy (kJ/mol) |
|---|---|---|---|
| dimethylborane | CB(C)OC(C)S(C)=O | 20 | -226 |
| methanol | COC(C)=O.CSO | 49 | -87 |
| water | CC(=O)O.CSO | 72 | -70 |
| cyclopentadiene | CS(=O)C1(C)OC2C=CC1C2 | 74 | -40 |
| dimethylamine | CN(C)C(C)(O)S(C)=O | 104 | -60 |
| furan | C=C(OC1CC=CO1)S(C)=O | 186 | 34 |
| methyl vinyl ether | COC1CO[C-](C)[S+](C)O1 | 261 | 103 |